Calculated relative energies of isomers, kJ/mol (electronic energies, gas phase; best shapes found; ±3 kJ/mol)

| isomer | energy |
|---|---|
| CC1(N)C=CCP1 | 0 |
| C=C/C=C(/C)PN | 28 |
| C[C@]12N[C@H]1CCP2 | 55 |

| isomer | energy |
|---|---|
| NC/C(=C\[SiH2]N)C(=O)Cl | 0 |
| N[SiH2]/C=C1\CNC1(O)Cl | 96 |
| NCC(/C=[SiH]\N)=C(\O)Cl | 127 |
| N[SiH2]C1NC/C1=C(\O)Cl | 148 |

| isomer | energy |
|---|---|
| C[C@H]1CN2C[C@]2(CN)C1 | 0 |
| C=C[C@H](CN)N1C[C@H]1C | 82 |
| C=CCNC1(CN)CC1 | 83 |
| CC1CN1C1(CN)CC1 | 109 |
| CC1[CH-][NH+]1C1(CN)CC1 | 297 |

| isomer | energy |
|---|---|
| CCOC(C)C(S)=C=O | 0 |
| CCOC(C)OC#CS | 140 |
| C[C@H]1O[C][C@@H](S)[C@@H](C)O1 | 155 |
| CCOC(C)[O+]=C=C[S-] | 216 |
| CCO[C@H]1C[C@@H]([C]S)O1 | 226 |

| isomer | energy |
|---|---|
| CCCC(N)N[SiH2]OC | 0 |
| CCCC(N[SiH3])NOC | 313 |
| CCCC(N)N([SiH3])OC | 322 |

| isomer | energy |
|---|---|
| CN/C=C/C(F)=C(/C)F | 0 |
| C/N=C/C/C(F)=C(/C)F | 10 |
| C=C(F)/C(F)=C/CNC | 36 |
| C[C@H](F)/C(F)=C/[C@@H]1CN1 | 52 |
| C[NH2+]/C=[C-]/C(F)=C(/C)F | 264 |